Computed reactions, easiest found (gas phase, no zero-point energy; reactants and products apart; closed-shell steps only)

N#C/N=N\C1=CC1

| product | barrier (kcal/mol) | reaction energy (kcal/mol) | kind |
|---|---|---|---|
| C=C[C]/N=N/C#N | 14.6 ± 0.6 | -29.9 ± 0.5 | ring opening |
| N#CC/C=N\C#N | 37.8 ± 0.5 | -84.5 ± 0.5 |  |

C#CSCC.C=COC1NS1

| product | barrier (kcal/mol) | reaction energy (kcal/mol) | kind |
|---|---|---|---|
| C=COC=N.CCSC1=CS1 | 21.4 ± 0.8 | -11.6 ± 0.8 |  |
| C=COC1SN1C(=C)SCC | 57.9 ± 0.8 | -33.1 ± 0.8 | addition |

C/C=N/C(OC=O)SC

| product | barrier (kcal/mol) | reaction energy (kcal/mol) | kind |
|---|---|---|---|
| CS/C=N/C(C)OC=O | 30.7 ± 0.6 | -6.4 ± 0.6 | [3,3] sigmatropic shift |
| C/C=N/[C@H]1O[C@H](O)CS1 | 83.7 ± 0.6 | 1.2 ± 0.6 |  |

CCP(OC)C(C)(N)F

| product | barrier (kcal/mol) | reaction energy (kcal/mol) | kind |
|---|---|---|---|
| C=C(N)P(CC)OC.F | 36.9 ± 0.6 | 16.3 ± 0.6 | loss of hydrogen fluoride |
| CCP(OC)C(C)=N.F | 41.1 ± 0.6 | 13.1 ± 0.6 | loss of hydrogen fluoride |
| CC(=N)F.CCPOC | 56.6 ± 0.6 | 20.6 ± 0.6 |  |
| C.CCP(OC)C(=N)F | 91.5 ± 2.1 | 17.2 ± 0.6 | loss of methane |

NB1CCC1C(=O)F

| product | barrier (kcal/mol) | reaction energy (kcal/mol) | kind |
|---|---|---|---|
| NB(F)CCC=C=O | 25.2 ± 0.6 | -24.8 ± 0.6 |  |
| NB1CCC=C(F)O1 | 26.6 ± 0.6 | -25.6 ± 0.6 | [1,3] shift of a group |
| N=BCC/C=C(/O)F | 44.2 ± 0.6 | 31.7 ± 0.6 |  |
| F.NB1CCC1=C=O | 51.4 ± 0.6 | 25.8 ± 0.6 | loss of hydrogen fluoride |
| N/B=C/C/C=C(\O)F | 65.8 ± 0.6 | 47.6 ± 0.6 |  |
| NB1CC/C1=C(/O)F | 69.2 ± 0.6 | 24.0 ± 0.6 | [1,3] hydrogen shift |
| N=BCCCC(=O)F | 71.8 ± 0.6 | 7.9 ± 0.6 |  |
| CCC(B=N)C(=O)F | 72.7 ± 0.6 | 9.8 ± 0.6 |  |

CCC(C)=C(CC)CC

| product | barrier (kcal/mol) | reaction energy (kcal/mol) | kind |
|---|---|---|---|
| C.C=C(CC)C(=C)CC | 79.6 ± 2.0 | 17.9 ± 0.4 | loss of methane |
| C.C=C(C)/C(=C\C)CC | 80.4 ± 2.0 | 17.5 ± 0.4 | loss of methane |
| C.C=C(CC)/C(C)=C/C | 80.9 ± 0.4 | 16.5 ± 0.4 | loss of methane |
| C.C=C(CC)/C(C)=C\C | 81.6 ± 2.0 | 18.2 ± 0.4 | loss of methane |
| CCC(CC)C1(C)CC1 | 103.0 ± 0.4 | 7.3 ± 0.4 |  |

C1C2SN12.CC#CC#CN

| product | barrier (kcal/mol) | reaction energy (kcal/mol) | kind |
|---|---|---|---|
| CC=C=C=C(N)C12CN1S2 | 64.4 ± 0.7 | -34.3 ± 0.7 | addition |
| CC=C=C=C(N)[C@H]1[C@H]2SN12 | 70.1 ± 0.7 | -30.4 ± 0.7 | addition |

CC[C@H]1COC[C@H]1OC

| product | barrier (kcal/mol) | reaction energy (kcal/mol) | kind |
|---|---|---|---|
| C=C(CC)C(CO)OC | 84.8 ± 0.4 | 6.4 ± 0.4 |  |
| CC[C@@H](C)[C@@H](C=O)OC | 86.5 ± 2.0 | -2.1 ± 0.4 |  |
| C=C(OC)C(CC)CO | 91.3 ± 0.4 | 1.5 ± 0.4 |  |
| CCC1(OC)CCOC1 | 125.8 ± 2.0 | -0.9 ± 0.4 |  |

BBC(C)([SiH3])C(=C)N=C

| product | barrier (kcal/mol) | reaction energy (kcal/mol) | kind |
|---|---|---|---|
| C=N[C@H]1CBB[C@]1(C)[SiH3] | 9.7 ± 0.6 | -16.0 ± 0.6 |  |
| BB1[C@@](C)(N=C)[C@@]1(C)[SiH3] | 24.2 ± 0.6 | 1.6 ± 0.7 |  |
| BCC1=[N+]=C[BH2-]C1(C)[SiH3] | 35.2 ± 0.7 | -13.7 ± 0.7 |  |
| BBC(C)([SiH3])C1=NCC1 | 37.4 ± 0.6 | -1.2 ± 0.6 | ring closure (ring of 4) |

OC1=C(S)C(Br)C1

| product | barrier (kcal/mol) | reaction energy (kcal/mol) | kind |
|---|---|---|---|
| C=C(O)/C(S)=C/Br | 33.7 ± 0.5 | -0.4 ± 0.5 | ring opening |
| OC1(Br)CC=C1S | 36.3 ± 0.5 | 4.5 ± 0.5 | [1,3] shift of a group |
| Br.O=C1CC=C1S | 39.2 ± 0.5 | 10.5 ± 0.5 | loss of hydrogen bromide |
| O=C1C[C@H](Br)[C@H]1S | 44.0 ± 0.5 | -6.5 ± 0.5 |  |
| O[C@H]1C[C@H](Br)C1=S | 50.1 ± 0.5 | 4.4 ± 0.5 |  |
| Br.OC1=C(S)C=C1 | 58.2 ± 0.5 | 62.9 ± 0.5 | loss of hydrogen bromide |
| OC1=CC(Br)C1=S.[H][H] | 75.4 ± 0.5 | 31.9 ± 0.5 | loss of hydrogen |
| CC(Br)C(S)=C=O | 77.6 ± 0.5 | -8.7 ± 0.5 |  |

CC1(F)N=N1.CCn1[nH]cnc1=O

| product | barrier (kcal/mol) | reaction energy (kcal/mol) | kind |
|---|---|---|---|
| CC[N+]1(N2NC2(C)F)N=CN=C1[O-] | 31.8 ± 0.9 | 21.6 ± 0.9 | addition |

C[C@H](F)[C@@H](N)ON

| product | barrier (kcal/mol) | reaction energy (kcal/mol) | kind |
|---|---|---|---|
| CC(F)C=N.NO | 61.1 ± 0.5 | 19.8 ± 0.5 |  |
| CC(F)C=N.N=O.[H][H] | 89.8 ± 0.6 | 63.9 ± 2.1 |  |